Calculated relative energies of isomers, kcal/mol (gas phase, electronic energies; best shapes found; from a machine-learned potential)

| isomer | energy |
|---|---|
| C1=C[C@@]23S[C@@H]2CC[C@@H]13 | 0 |
| CC/C=C/C=C=C=S | 8 ± 1 |
| C/C=C/C=C\C#CS | 10 ± 1 |
| CCC1C=CC1=C=S | 12 ± 1 |
| CCC1=CC=C1C=S | 32 ± 2 |
| CCC(=S)C1=CC=C1 | 34 ± 1 |

| isomer | energy |
|---|---|
| COB(N)C/C(C)=N/C=O | 0 |
| C=C(CB(N)OC)/N=C\O | 8 ± 1 |
| COB(N)CC1=NC(O)C1 | 18 ± 1 |

| isomer | energy |
|---|---|
| N=C1NC(=O)CC1(N)Cl | 0 |
| NC1=NC(=O)CC1(N)Cl | 3 ± 1 |
| NC1=NC(O)=CC1(N)Cl | 20 ± 1 |
| N[C@@]12NC(=O)C[C@]1(Cl)N2 | 25 ± 1 |
| C=C(O)/N=C(/N)C(=N)Cl | 38 ± 1 |

| isomer | energy |
|---|---|
| CC/C(Br)=C(\CC)OP | 0 |
| CCC(CC)=C(Br)OP | 1 ± 1 |
| CC/C(=[O+]/[PH-])C(Br)CC | 24 ± 2 |

| isomer | energy |
|---|---|
| C/C(O)=C/C(=S)S | 0 |
| CC(=O)CC(=S)S | 4 ± 1 |
| CC(=O)C=C(S)S | 5 ± 1 |
| CC(=O)/C=C(/[S-])[SH2+] | 37 ± 1 |

| isomer | energy |
|---|---|
| C=C(OC(C)=O)O[Si](C)(C)C | 0 |
| CC(=O)OC(=O)C[Si](C)(C)C | 5 ± 1 |
| CC(=O)O/C(O)=C/[Si](C)(C)C | 21 ± 1 |
| C=C(O)OC(=O)C[Si](C)(C)C | 22 ± 1 |

| isomer | energy |
|---|---|
| CC(=O)CC(=O)OC(=O)CCC(=O)O | 0 |
| O=C(O)CCC(=O)OC(=O)/C=C/CO | 16 ± 1 |
| O=C(O)CCC(=O)OC(=O)CC1CO1 | 28 ± 1 |
| O=C(CC=C(O)O)OC(=O)CC1CO1 | 52 ± 1 |

| isomer | energy |
|---|---|
| CC(Cl)(C=N)CO | 0 |
| C/C(CO)=C(/N)Cl | 5 ± 1 |
| C=C(CO)C(N)Cl | 6 ± 1 |
| C[C@@]1([C@H](N)Cl)CO1 | 14 ± 1 |
| C[C@@]1(N)CO[C@H]1Cl | 14 ± 1 |

| isomer | energy |
|---|---|
| CC(=O)OC(=O)Cc1ccc(F)cc1 | 0 |
| CC(=O)O/C(O)=C\c1ccc(F)cc1 | 15 ± 1 |
| C=C(O)OC(=O)Cc1ccc(F)cc1 | 22 ± 1 |
| C=C1OC(=O)C[C@@H]2C=CC(F)=C[C@H]2O1 | 51 ± 1 |
| C[C@@]12OC(=O)CC3=C[C@@H]1C(F)=C[C@H]3O2 | 65 ± 1 |

| isomer | energy |
|---|---|
| N=C1CC(N=C=C=S)=CO1 | 0 |
| N=CCC(=C=O)N=C=C=S | 18 ± 2 |
| C=C([NH-])C(C=O)=[N+]=C=C=S | 37 ± 2 |
| N=C1CC1(C=O)N=C=C=S | 38 ± 2 |
| O=CC12CC1=[NH+]C([S-])=C=N2 | 52 ± 2 |